Computed reactions, easiest found (gas phase, electronic energies; products apart; machine-learned potential, ±0.6 kcal/mol)

reactant: C=C1CC(N)C1(O)O
product: C=C1CC(N)C1=O.O
barrier: 49.1 kcal/mol
reaction energy: 8.3 kcal/mol

reactant: C=C1CC(N)C1(O)O
product: C=CCC(N)C(=O)O
barrier: 61.2 kcal/mol
reaction energy: -27.1 kcal/mol

reactant: C=C1CC(N)C1(O)O
product: C[C@@]12C[C@@H](N)[C@]1(O)O2
barrier: 67.8 kcal/mol
reaction energy: 13.9 kcal/mol

reactant: C=C1CC(N)C1(O)O
product: C=C(C)C(O)(O)C=N
barrier: 87.1 kcal/mol
reaction energy: -8.2 kcal/mol